[R]NC(=O)NS(C)(=O)=O: calculated barriers against R (gas phase, electronic energies; closed-shell steps only; lowest routes found; machine-learned potential, ±0.7 kcal/mol)

R = dimethylphosphino: CP(C)NC(=O)NS(C)(=O)=O → CP(C)N=C=O.CS(N)(=O)=O

barrier, kcal/mol
CCNC(=O)NS(C)(=O)=O → CCN=C=O.CS(N)(=O)=O: 52.7
CP(C)NC(=O)NS(C)(=O)=O → CP(C)N=C=O.CS(N)(=O)=O: 52.8
CN(C)NC(=O)NS(C)(=O)=O → CN(C)N=C=O.CS(N)(=O)=O: 52.8
CC(=O)NC(=O)NS(C)(=O)=O → CC(=O)N=C=O.CS(N)(=O)=O: 55.0
CS(=O)(=O)NC(=O)NCN → CS(N)(=O)=O.NCN=C=O: 57.4
CS(=O)(=O)NC(N)=O → CS(N)(=O)=O.N=C=O: 57.5
CS(=O)(=O)NC(=O)NCCl → CS(N)(=O)=O.O=C=NCCl: 58.7